[1,4] hydrogen shift, calculated (gas phase, electronic energies; closed-shell steps only)

reaction energy in kJ/mol
- N[Si]1(CS)CN1 → N[Si]1(C[S-])C[NH2+]1: +55 ± 2
- CC([O-])[Si](C)(C)C → [CH2-][Si](C)(C)C(C)O: +43 ± 2
- CC([O-])c1cccs1 → CC(O)c1[c-]ccs1: +56 ± 2
- CC(=S)C(=C=C=S)C#N → C=C([S-])/C(C#N)=C/C#[S+]: +105 ± 9
- CC(F)C(O)=C=NCN → C[C@@H](F)[C@@H](O)[C]/N=C\N: +53 ± 3
- CN1C/C1=C/C=O → C[NH+]1C/C1=C/[C-]=O: +176 ± 2